Isomers by computed energy, kcal/mol (gas phase, electronic energies; best shapes found; machine-learned potential)

C[C@H](Br)[C@@H](C)N=C=CCO  0
C[C@H]1N[C][C@H](CO)C[C@@H]1Br  6 ± 1
C=C=C(O)N[C@H](C)[C@H](C)Br  8 ± 1
C[C@H](Br)[C@@H](C)NC#CCO  13 ± 1
C[C@H](Br)[C@@H](C)N/C=C1\CO1  21 ± 1

O=C1C=CCC([N+](=O)[O-])C1  0
O=NOC1CC=CC(=O)C1  1 ± 1
O=C1C[C@@H]2C[C@H]3ON2O[C@@H]13  15 ± 1
O=[N+](O)C1CC=C=C([O-])C1  73 ± 2

C=CC1=C(C)SNOC1O  0
CC12CC=C1C(O)OS2=N  6 ± 1
CC1(SNOC=O)C=CC1  10 ± 1
C[C@@]12CC=C1[C@@H](O)ONS2  14 ± 1
CC1(SN=O)CC/C1=C/O  14 ± 1
CC1=C(C(O)ON=S)CC1  24 ± 1
C[C@@]12CC[C@@]13[C@@H](O)ON3S2  27 ± 1

CC(=N)C#CC(O)F  0
C=C(N)C#CC(O)F  3 ± 1
CC(N)=C=C=C(O)F  13 ± 1
NC(=C=C=CF)CO  20 ± 1
CC(N)=C=C1OC1F  24 ± 1

CC(C=N)CN  0
C[C@@H]1CN[C@@H]1N  8 ± 1
C[C-]1C[NH2+]C1N  68 ± 1

CC1(C)SCCCC1Br  0
CC(C)C(Br)CCC=S  22 ± 1
C=C(C)C(Br)CCCS  22 ± 1
CC(C)=C(Br)CCCS  22 ± 1
C=C(C)SCCCCBr  23 ± 1
C=CCC(Br)C(C)(C)S  23 ± 1